Calculated reactions, lowest barriers found (gas phase, no zero-point energy; products apart; from a machine-learned potential)

reaction, barrier, reaction energy (kJ/mol)
C=C1NC(O/C(F)=N/O)[SiH2]1 >> C=C1N=C[SiH2]1.O=C(F)NO  72 ± 3  8 ± 3
C=C1NC(O/C(F)=N/O)[SiH2]1 >> C=C1NC=[SiH]1.O=C(F)NO  147 ± 3  97 ± 3
OC1=NC(=C=S)OC1 >> C=C(O)/N=C(\[O-])C#[S+]  174 ± 9  89 ± 9
OC1=NC(=C=S)OC1 >> O=C1COC(=C=S)N1  195 ± 2  -27 ± 2
OC1=NC(=C=S)OC1 >> Oc1coc(C=S)n1  269 ± 3  -95 ± 3
OC1=NC(=C=S)OC1 >> OC1(N=C=C=S)CO1  300 ± 9  180 ± 9
OC1=NC(=C=S)OC1 >> O=CC(O)N=C=C=S  326 ± 9  108 ± 9
OC1=NC(=C=S)OC1 >> [H][H].[O-]c1coc(C#[S+])n1  334 ± 3  206 ± 9
OC1=NC(=C=S)OC1 >> COC(=C=S)N=C=O  366 ± 2  14 ± 2